Calculated reactions, lowest barriers found (gas phase, no zero-point energy; products apart; closed-shell steps only; ±0.9 kcal/mol)

product, barrier, reaction energy (kcal/mol)

Reactions of NCC(=O)NCc1ccc(N)cc1
CN.Nc1ccc(CN=C=O)cc1	106.5	22.0